Calculated reactions, lowest barriers found (gas phase, electronic energies; products apart)

reaction, barrier, reaction energy (kJ/mol)
OC(F)(F)CC1CCN1 >> F.O=C(F)CC1CCN1  183 ± 3  +18 ± 3
OC(F)(F)CC1CCN1 >> C=C.N=CCC(O)(F)F  244 ± 9  +46 ± 3
OC(F)(F)CC1CCN1 >> C=CCC(O)(F)F.C=N  254 ± 9  +66 ± 3
OC(F)(F)CC1CCN1 >> NCC/C=C\C(O)(F)F  263 ± 3  -34 ± 3
OC(F)(F)CC1CCN1 >> F.O/C(F)=C/C1CCN1  274 ± 3  +125 ± 3
C=NSPOCCC >> C=N.CCCOP=S  169 ± 2  -23 ± 2
C=NSPOCCC >> C=CC.C=NSPO  270 ± 2  +63 ± 2